Ring opening, calculated (gas phase, no zero-point energy; from a machine-learned potential)

reaction energy in eV
CSC1CC=C1Cl | C=C/C(Cl)=C/SC | -0.43 ± 0.02
C[C@@H](N)[C@@H]1NC(=C=O)O1 | CC(N)/C=[NH+]\C([O-])=C=O | -0.13 ± 0.09
CC1=C=NC(=O)C(=S)O1 | C/C(C#N)=[O+]/C([S-])=C=O | -0.02 ± 0.09
NCN(N)C1=CPC1 | C=C(C=P)N(N)CN | 0.40 ± 0.02
C/C=C1\CC=C1OC | C=CC(=C=CC)OC | 0.32 ± 0.01
C=C1[C@@H](C)O[C@@]2(SC)[C@@H](Br)N12 | C=C1C(C)OC(SC)=[N+]1[CH-]Br | 0.92 ± 0.03
C[C@@H]1C(NON)=C[C@]1(S)CN | C/C=C(/C=C(/S)CN)NON | -0.32 ± 0.03
CC1=C[SiH](C)S1 | C/[SiH]=C/C(C)=S | 1.70 ± 0.02
C=C(C)[C@@]1(Cl)C(O)=C[C@@H]1C | C=C(C)/C(Cl)=C(O)\C=C/C | -0.32 ± 0.03
C[C@@H](N)[C@@H]1NC(=C=O)O1 | C[C@@H](N)[C@@H]([O-])[NH+]=C=C=O | 1.08 ± 0.09
C=C1OC1C#CP(N)NC | C=C([O-])C=C=C=P(N)=[NH+]C | 0.36 ± 0.09
CNc1sc(O)nc1C | C[NH+]=C=C(C)/N=C(/O)[S-] | 1.95 ± 0.03